Calculated reactions, lowest barriers found (gas phase, electronic energies; reactants and products apart; closed-shell steps only)

**C=C(C)P(CS)OCF**
→ C=C(C)[PH]1(OCF)CS1: energy change 67 ± 3 kJ/mol   barrier 130 ± 3 kJ/mol
→ C=S.CC(C)=POCF: energy change 118 ± 3 kJ/mol   barrier 143 ± 3 kJ/mol
→ CC1CSCP1OCF: energy change -79 ± 3 kJ/mol   barrier 213 ± 3 kJ/mol
→ C=C(C)PCS.O=CF: energy change 76 ± 3 kJ/mol   barrier 319 ± 3 kJ/mol


**ClCBC1=CC1.O=NCC1CC1**
→ O=NC[C@H]1C[C@@H]2C[C@]2(BCCl)C1: energy change -310 ± 4 kJ/mol   barrier 278 ± 9 kJ/mol


**C=NC[SiH2]N.Cc1n[nH]cc1Cl**
→ CC1=C(Cl)C2NN1CN2C[SiH2]N: energy change 89 ± 4 kJ/mol   barrier 184 ± 4 kJ/mol
→ CC1=NNCC1(Cl)C/N=C/[SiH2]N: energy change -8 ± 4 kJ/mol   barrier 202 ± 4 kJ/mol
→ C=NC[Si@H](N)[C@@H]1NNC(C)=C1Cl: energy change 25 ± 4 kJ/mol   barrier 214 ± 4 kJ/mol
→ C[C@]12CNC[Si@@H](N)N1NC=C2Cl: energy change -68 ± 4 kJ/mol   barrier 274 ± 4 kJ/mol
→ C=NC[SiH2]NC1NNC(C)=C1Cl: energy change 73 ± 4 kJ/mol   barrier 288 ± 4 kJ/mol
→ C=NC[SiH2]N[C@H]1NN=C(C)[C@@H]1Cl: energy change 18 ± 4 kJ/mol   barrier 295 ± 4 kJ/mol


**N=CCC(N)=C=CCl**
→ C#CC(=N)CC=N.Cl: energy change 67 ± 2 kJ/mol   barrier 123 ± 2 kJ/mol
→ C#CC(N)(Cl)CC=N: energy change 16 ± 2 kJ/mol   barrier 137 ± 2 kJ/mol
→ N[C@H]1C[C@@]1(N)C#CCl: energy change 90 ± 2 kJ/mol   barrier 200 ± 2 kJ/mol
→ N=CCC(=N)/C=C/Cl: energy change -63 ± 2 kJ/mol   barrier 216 ± 2 kJ/mol